Isomers by computed energy, kcal/mol (gas phase, electronic energies; best shapes found; machine-learned potential, ±0.6 kcal/mol)

CCC(C)(Br)C1=NCC1  0.0
C=N/C(CBr)=C(\C)CC  0.1
C=NC(=C)C(C)(Br)CC  0.5

---

C=C(C)C(C)(C)N=C=O  0.0
CC(C)=C1COC(=N)C1  6.2
C=C1COC(=N)C1(C)C  6.9
CC(C)=C(C)COC#N  26.2